Calculated reaction path (electronic energies, gas phase; ±0.019 eV)

C#CNC[Si](C)(N)Cl → C=C1NC[Si](C)(Cl)N1

17
reactant, positions in Å
C -2.8 0.3 0.3
C -1.9 -0.5 0.7
N -1.0 -1.2 1.3
C 0.4 -0.6 1.4
Si 1.1 -0.1 -0.3
C 0.9 1.8 -0.5
N 0.3 -1.0 -1.5
Cl 3.1 -0.5 -0.4
H -3.5 0.9 -0.1
H -0.9 -2.1 0.8
H 0.3 0.2 2.1
H 1.0 -1.4 1.8
H -0.2 2.0 -0.5
H 1.3 2.1 -1.4
H 1.3 2.3 0.3
H 0.9 -1.3 -2.3
H -0.6 -0.9 -1.7

17
transition state, 2.12 eV above the reactant
C -2.5 -0.3 -0.4
C -1.8 -0.8 0.6
N -0.9 -1.2 1.2
C 0.4 -0.5 1.3
Si 1.0 -0.0 -0.5
C 1.2 1.8 -0.4
N 0.0 -0.8 -1.5
Cl 3.0 -0.7 -0.4
H -3.4 0.3 -0.3
H -0.9 -2.2 1.5
H 0.2 0.4 1.9
H 1.1 -1.2 1.9
H 0.2 2.3 -0.3
H 1.6 2.2 -1.3
H 1.8 2.2 0.4
H 0.4 -1.0 -2.4
H -1.8 -0.4 -1.3

17
product, -1.54 eV relative to the reactant
C -2.2 -1.6 -0.9
C -1.2 -0.8 -0.3
N -1.1 -0.5 1.0
C 0.3 -0.2 1.5
Si 1.1 0.3 -0.1
C 1.5 2.1 -0.3
N -0.2 -0.2 -1.1
Cl 2.9 -0.7 -0.4
H -3.0 -2.0 -0.2
H -1.6 -1.1 1.6
H 0.2 0.5 2.3
H 0.8 -1.1 1.9
H 0.6 2.7 -0.0
H 1.8 2.3 -1.3
H 2.3 2.4 0.4
H -0.2 -0.4 -2.1
H -2.3 -1.7 -1.9

Changing bonds at start, saddle and product (Å; atoms numbered as listed): N7–H17 1.01, 1.88, 2.70; C1–H17 3.14, 1.14, 1.08; C2–N7 3.23, 2.78, 1.40


O=C=C1CC(O)O1 → O=CCC(=O)C=O

11
reactant, positions in Å
O 0.0 -2.7 -2.1
C 0.1 -1.8 -1.3
C 0.1 -0.8 -0.5
C -0.2 0.6 -0.5
C 0.5 0.6 0.9
O -0.2 1.1 1.9
O 0.5 -0.8 0.9
H 0.4 1.2 -1.3
H -1.2 0.9 -0.5
H 1.5 1.0 1.0
H -1.1 0.7 1.9

11
transition state, 1.69 eV above the reactant
O -1.3 -2.5 -0.8
C -0.7 -1.5 -0.4
C 0.5 -0.7 -0.6
C 0.2 0.8 -0.6
C 0.3 0.9 0.9
O -0.6 0.3 1.6
O 1.5 -0.8 0.2
H 1.0 1.3 -1.1
H -0.8 1.1 -1.0
H 1.0 1.5 1.4
H -0.9 -0.5 0.9

11
product, -1.20 eV relative to the reactant
O -0.6 -2.7 -0.4
C -0.7 -1.5 -0.2
C 0.5 -0.7 -0.5
C 0.3 0.8 -0.4
C 0.2 1.2 1.1
O -0.8 0.9 1.7
O 1.6 -1.1 -0.8
H 1.1 1.4 -0.8
H -0.6 1.1 -0.9
H 1.0 1.7 1.5
H -1.6 -1.0 0.1

Changing bonds at start, saddle and product (Å; atoms numbered as listed): C5–O7 1.46, 2.16, 3.31; O6–H11 0.96, 1.12, 2.68; C2–H11 4.30, 1.67, 1.10